Easiest reactions found, calculated (gas phase, electronic energies; products apart; closed-shell steps only; ±1.7 kJ/mol)

reaction, barrier, reaction energy (kJ/mol)
COOC#CC(=O)O -> C=O.O=C=CC(=O)O | 17 | -360
C=C(C)C(C)(CO)CCC -> CCCC1(C)COC1(C)C | 269 | 11
C=C(C)C(C)(CO)CCC -> CCC[C@@]1(C)COC[C@@H]1C | 332 | -33
C=C(C)C(C)(CO)CCC -> C=C(C)C(C)CCC.C=O | 382 | 75